Calculated reactions (gas phase, electronic energies; relative to separate molecules)

{
 "reactant": "C/C=C(CN)/C(C)=N/NS",
 "reactions_kj_mol": [
  {
   "product": "C/C=C(CN)/C(C)=[NH+]/N[S-]",
   "barrier": 147,
   "error": 3,
   "type": "[1,3] hydrogen shift"
  },
  {
   "product": "CCC1(/C(C)=N/NS)CN1",
   "barrier": 320,
   "error": 3
  }
 ]
}
{
 "reactant": "C=C[C@H](F)[C@@H](C)CCN",
 "reactions_kj_mol": [
  {
   "product": "C[C@H]1CCNCC[C@@H]1F",
   "barrier": 208,
   "error": 3
  },
  {
   "product": "C=C/C=C(/C)CCN.F",
   "barrier": 256,
   "error": 3,
   "type": "loss of hydrogen fluoride"
  },
  {
   "product": "C/C=C/F.C=CCCN",
   "barrier": 269,
   "error": 3
  },
  {
   "product": "C/C(=C\\F)CCN.C=C",
   "barrier": 322,
   "error": 9,
   "type": "loss of ethylene"
  },
  {
   "product": "C[C@@H]1[C@H](F)[C@@H](C)C[C@H]1N",
   "barrier": 376,
   "error": 3
  },
  {
   "product": "C[C@H]1C[C@@H](N)CC[C@@H]1F",
   "barrier": 393,
   "error": 3
  },
  {
   "product": "C=CC(F)C(C)C.C=N",
   "barrier": 440,
   "error": 3
  }
 ]
}
{
 "reactant": "C=C=C(N)CO.NOC1=CCS1",
 "reactions_kj_mol": [
  {
   "product": "C#C[C@](N)(CO)[C@@]1(ON)CCS1",
   "barrier": 152,
   "error": 4,
   "type": "addition"
  }
 ]
}
{
 "reactant": "C=C1CSSNC1=O",
 "reactions_kj_mol": [
  {
   "product": "C=C1CSSN=C1O",
   "barrier": 163,
   "error": 2,
   "type": "[1,3] hydrogen shift"
  },
  {
   "product": "C=C(CS)C(=O)N=S",
   "barrier": 254,
   "error": 2
  },
  {
   "product": "C=C(C=S)C(=O)NS",
   "barrier": 280,
   "error": 9
  },
  {
   "product": "CC1=C([O-])N=[S+]SC1",
   "barrier": 321,
   "error": 3,
   "type": "[1,4] hydrogen shift"
  }
 ]
}
{
 "reactant": "C=N[C@H](C)N[C@](N)(S)CC",
 "reactions_kj_mol": [
  {
   "product": "C=N[C@H](C)[NH2+][C@](N)([S-])CC",
   "barrier": 120,
   "error": 3,
   "type": "[1,3] hydrogen shift"
  },
  {
   "product": "C=NC(C)NC(=S)CC.N",
   "barrier": 131,
   "error": 3,
   "type": "loss of ammonia"
  }
 ]
}
{
 "reactant": "CC1=CC1C=S.NC(N)CC=S",
 "reactions_kj_mol": [
  {
   "product": "CC1=CC/1=C/SSCCC(N)N",
   "barrier": 95,
   "error": 4,
   "type": "addition"
  },
  {
   "product": "C[C@]1(/C=C\\C=S)S[C@H]1CC(N)N",
   "barrier": 102,
   "error": 4
  }
 ]
}
{
 "reactant": "C/C=C/C=C(\\Cl)CBOC",
 "reactions_kj_mol": [
  {
   "product": "COBC[C@]1(Cl)C=C[C@H]1C",
   "barrier": 218,
   "error": 3,
   "type": "ring closure (ring of 4)"
  },
  {
   "product": "C/C=C/C=C=CBOC.Cl",
   "barrier": 257,
   "error": 3,
   "type": "loss of hydrogen chloride"
  },
  {
   "product": "CC/C=C/C1(Cl)CB1OC",
   "barrier": 398,
   "error": 3
  }
 ]
}
{
 "reactant": "CCN(O)CC(F)=C=N",
 "reactions_kj_mol": [
  {
   "product": "CC[N+](=O)C/C(F)=C\\[NH-]",
   "barrier": 171,
   "error": 3,
   "type": "[1,5] hydrogen shift"
  },
  {
   "product": "CCN1CC(F)=C(N)O1",
   "barrier": 209,
   "error": 3
  },
  {
   "product": "C=C(F)C#[NH+].CC[N-]O",
   "barrier": 220,
   "error": 9,
   "type": "dissociation"
  },
  {
   "product": "CCN1CC(F)C(=N)O1",
   "barrier": 240,
   "error": 3
  },
  {
   "product": "CC/N=C/C(F)=C=N.O",
   "barrier": 246,
   "error": 3,
   "type": "loss of water"
  },
  {
   "product": "C/C=N\\CC(F)=C=N.O",
   "barrier": 266,
   "error": 3,
   "type": "loss of water"
  },
  {
   "product": "CCN(O)CC1(F)C=N1",
   "barrier": 273,
   "error": 3
  }
 ]
}